Easiest calculated reactions found for C=C(C)C, by partner (gas phase, electronic energies; relative to separate molecules)

| partner | products | barrier (kcal/mol) | reaction energy (kcal/mol) |
|---|---|---|---|
| hydrogen chloride | CC(C)(C)Cl | 29.9 ± 0.4 | -21.3 ± 0.3 |
| formaldehyde oxide | CC1(C)CCOO1 | -1.2 ± 0.3 | -67.8 ± 0.3 |
| dimethylamine | CN(C)C(C)(C)C | 48.8 ± 0.5 | -17.5 ± 0.5 |
| hydroxyborane | CC(C)CBO | 10.9 ± 0.4 | -31.1 ± 0.4 |
| acetic acid | CC(=O)OC(C)(C)C | 29.7 ± 0.3 | -16.5 ± 0.3 |
| boron trifluoride | CC(C)(F)CB(F)F | 25.9 ± 0.6 | 13.4 ± 0.6 |